Computed reactions, easiest found (gas phase, no zero-point energy; reactants and products apart; closed-shell steps only; machine-learned potential)

reaction, barrier, reaction energy (kcal/mol)
C=CC(BO)CPC>>CPC/C=C/CBO  33 ± 1  -3 ± 1
C=CC(BO)CPC>>C/C=C/BO.C=PC  40 ± 1  18 ± 1
C=CC(BO)CPC>>BO.C=C/C=C/PC  45 ± 1  28 ± 1
C=CC(BO)CPC>>C[C@@H]1[C@@H](BO)CP1C  51 ± 2  -7 ± 1
C=CC(BO)CPC>>CP1CCC(BO)C1  56 ± 1  -22 ± 1
CCCCN[N+](=O)[O-]>>CCCC/N=[N+](\[O-])O  38 ± 1  8 ± 1
CCCCN[N+](=O)[O-]>>CCCC=N.O=NO  53 ± 1  2 ± 1
CCCCN[N+](=O)[O-]>>CCC1CNN(O)O1  69 ± 1  10 ± 1
CCCC(C)C.NCC(=O)NO>>CCC[C@@H](C)C[C@@](O)(CN)NO  86 ± 1  1 ± 1
Cc1cc(=N)cns1>>CC(=S)/C=C(/N)C#N  60 ± 1  2 ± 1
Cc1cc(=N)cns1>>C#N.CC(=S)C=C=N  62 ± 1  33 ± 1
Cc1cc(=N)cns1>>C=C(C)S/N=C\C#N  81 ± 1  19 ± 1
Cc1cc(=N)cns1>>C=C1SN[C@@H]2C(=N)[C@H]12  95 ± 1  46 ± 1
CC(C)=NC1(C)NCCO1>>C=C(C)/N=C(/C)NCCO  44 ± 1  5 ± 1
CC(C)=NC1(C)NCCO1>>C=C(C)/N=C(\C)NCCO  47 ± 1  4 ± 1
CC(C)=NC1(C)NCCO1>>C/C(=N/C(C)C)OCC=N  49 ± 1  10 ± 1
CC(C)=NC1(C)NCCO1>>CC(C)=N/C(C)=N\CCO  53 ± 1  1 ± 1
CC(C)=NC1(C)NCCO1>>C.C=C(C)/N=C1/NCCO1  74 ± 1  10 ± 1
C/N=C/CC(=O)O.C1=CCC=C1>>CNC(CC(=O)O)C1C=CC=C1  24 ± 1  -15 ± 1
C/N=C/CC(=O)O.C1=CCC=C1>>C/N=C/C=C(/O)OC1CC=CC1  46 ± 1  10 ± 1
C/N=C/CC(=O)O.C1=CCC=C1>>C=N[C@@H](CC(=O)O)[C@@H]1C=CCC1  50 ± 2  -17 ± 1
CC1(C(=O)Br)OCCO1>>C=C(OCCO)C(=O)Br  69 ± 1  13 ± 1
CC1(C(=O)Br)OCCO1>>CC(=O)C(=O)Br.CC=O  81 ± 1  9 ± 1
CC1(C(=O)Br)OCCO1>>C[C@@]12OC[C@@H](O1)[C@]2(O)Br  125 ± 1  25 ± 1
C=NCSC.C=[N+](C)[O-]>>CSCN1CON(C)C1  14 ± 1  -24 ± 1
C=NCSC.C=[N+](C)[O-]>>CS/C=N\C[N+](C)(C)[O-]  35 ± 2  -12 ± 1
C=NCSC.C=[N+](C)[O-]>>C=NCSCCN(C)O  48 ± 1  -20 ± 1
C=NCSC.C=[N+](C)[O-]>>C=NC.C=NCS(C)=O  50 ± 1  -18 ± 1
C=NCSC.C=[N+](C)[O-]>>C=NC.CSCN1CO1  54 ± 1  11 ± 1
C=NCSC.C=[N+](C)[O-]>>C=NCON(C)CSC  58 ± 2  -15 ± 1
C#[N+][O-].C=NCC=O>>C=NCC(=O)/C=N\O  33 ± 1  -37 ± 1
CC1SCN(O)P1C>>C=[N+]([O-])P(C)C(C)S  35 ± 1  17 ± 1
CC1SCN(O)P1C>>CC1SCN=P1(C)O  47 ± 2  -53 ± 1
CC1SCN(O)P1C>>C=P1=NCSC1C.O  48 ± 1  5 ± 1
CC1SCN(O)P1C>>CC1SC=NP1C.O  55 ± 1  -34 ± 1
CC1SCN(O)P1C>>C=CP(C)N(O)CS  68 ± 1  19 ± 1
C=C(C)/C=N/C.NN>>CN/C=C(/C)CNN  29 ± 1  -12 ± 1
C=C(C)/C=N/C.NN>>C/N=C/C(C)CNN  52 ± 1  -14 ± 1
C=C(C)/C=N/C.NN>>C=C(C)C(NC)NN  52 ± 1  -10 ± 1
FC(F)/C=N/CC1CO1>>CC(=O)C/N=C/C(F)F  62 ± 2  -27 ± 1
FC(F)/C=N/CC1CO1>>O=CCC/N=C/C(F)F  62 ± 2  -23 ± 1